Easiest reactions found, calculated (gas phase, electronic energies; products apart; ±0.4 kcal/mol)

Start: O=CCCC(=O)C(=O)O

| product | barrier (kcal/mol) | reaction energy (kcal/mol) |
|---|---|---|
| O=C1CC=COC1(O)O | 46.8 | 12.0 |
| O=C(O)C1(O)CC=CO1 | 48.9 | 4.2 |
| O=CCCC(=O)O.[C-]#[O+] | 63.0 | 0.1 |
| CCC=O.O=C=O.[C-]#[O+] | 72.4 | -4.2 |
| O=CC(=O)CCC(=O)O | 72.7 | -0.7 |
| O=C(O)C(=O)C/C=C/O | 75.2 | 13.7 |
| O=CC/C=C(\O)C(=O)O | 77.2 | 4.2 |
| O=C=O.O=CCCC=O | 78.8 | -4.5 |
| CCC(=O)C(=O)OC=O | 89.8 | 6.7 |

Start: OCOC(O)Br

| product | barrier (kcal/mol) | reaction energy (kcal/mol) |
|---|---|---|
| Br.O=COCO | 16.2 | -2.7 |
| O=CBr.OCO | 45.5 | 9.4 |
| C=O.OC(O)Br | 52.4 | 16.7 |

Start: CCC(=O)CCC(=O)Cl

| product | barrier (kcal/mol) | reaction energy (kcal/mol) |
|---|---|---|
| CCC1(O)CC=C(Cl)O1 | 46.8 | 17.6 |
| CCC1=CCC(O)(Cl)O1 | 55.8 | 13.0 |
| C/C=C1/CCC(O)(Cl)O1 | 56.7 | 12.4 |
| C/C=C1\CCC(O)(Cl)O1 | 57.9 | 12.9 |
| CC/C(O)=C/CC(=O)Cl | 73.3 | 10.9 |
| CCC(=O)C/C=C(\O)Cl | 83.5 | 17.1 |
| CC=C=O.CCC(=O)Cl | 91.4 | 30.0 |